Calculated barriers for different R in [R]c1ccccc1 with ozone (addition) (gas phase, no zero-point energy; relative to separate molecules; lowest routes found)

R = isopropyl: CC(C)c1ccccc1.O=[O+][O-] → CC(C)c1ccc(OOO)cc1

barrier, reaction energy (kcal/mol)
R = isopropyl, 33 ± 2, -45 ± 1
R = H, 33 ± 2, -45 ± 1
R = phenyl, 33 ± 2, -45 ± 1
R = methoxy, 34 ± 2, -44 ± 1
R = carboxymethyl, 34 ± 2, -45 ± 1
R = acetyl, 34 ± 2, -45 ± 1
R = carboxy, 34 ± 2, -45 ± 1